Isomers by computed energy, eV (gas phase, electronic energies; best shapes found; from a machine-learned potential)

| isomer | energy |
|---|---|
| O=C(O)CC(=O)OO | 0.00 |
| O=C(C=C(O)O)OO | 0.30 ± 0.01 |
| O=C(O)/C=C(\O)OO | 0.52 ± 0.01 |

| isomer | energy |
|---|---|
| CC1=CC[C@@](C)(N)[C@H]1C | 0.00 |
| C=C=CCC(C)(N)CC | 1.38 ± 0.03 |
| CCC1(C)CC=[C-]C[NH2+]1 | 3.56 ± 0.03 |

| isomer | energy |
|---|---|
| NC1=C(Br)SC(=O)CC1Cl | 0.00 |
| NC1=C(Br)SC(O)=CC1Cl | 0.58 ± 0.03 |
| NC1=C(Cl)C[C@@]2(O)S[C@@]12Br | 0.58 ± 0.03 |
| N=C1[C@@H](Cl)C[C@]2(O)S[C@]12Br | 0.63 ± 0.03 |
| N/C(=C/CC(=O)Cl)C(=S)Br | 0.70 ± 0.03 |
| N/C(C(=S)Br)=C(\Cl)CC=O | 1.11 ± 0.03 |
| N[C@@H](C(=S)Br)[C@@H](Cl)C=C=O | 1.32 ± 0.03 |
| C=C1OC(Br)(/C(N)=C/Cl)S1 | 1.69 ± 0.03 |

| isomer | energy |
|---|---|
| ClC1(Cl)CCCC12CCCO2 | 0.00 |
| ClC(Cl)CCC1=COCCC1 | 0.60 ± 0.03 |
| CCC(Cl)(Cl)C1=CCCOC1 | 0.77 ± 0.03 |
| ClC(Cl)CCC1=CCCOC1 | 0.77 ± 0.03 |
| ClC1(Cl)CCC12CCCOC2 | 1.05 ± 0.03 |
| C=CCC1(CO)CCC1(Cl)Cl | 1.41 ± 0.03 |

| isomer | energy |
|---|---|
| C#CC[NH2+]C(C)=O | 0.00 |
| C=C1C[NH+]1C(C)=O | 0.10 ± 0.02 |
| CC(=O)[NH2+]C1C=C1 | 0.43 ± 0.02 |
| C#CC[NH2+]C(=C)O | 0.43 ± 0.02 |

| isomer | energy |
|---|---|
| C=C1OCC(C#N)S1 | 0.00 |
| N#CC(S)CC=C=O | 0.11 ± 0.02 |
| C#COCC(S)C#N | 1.92 ± 0.02 |
| N#CC1CO[C]CS1 | 2.17 ± 0.02 |
| C#COCC1SC1=N | 2.67 ± 0.02 |